Isomers by computed energy, kcal/mol (electronic energies, gas phase; best shapes found; from a machine-learned potential, ±0.8 kcal/mol)

CN[C@](O)(OC)[C@H](N)C(N)=O  0.0
CN[C@](O)(OC)[C@H](N)C(=N)O  15.4
CNC(O)(OC)/C(N)=C(/N)O  21.8
CNC(O)(OC)/C(N)=C(\[NH3+])[O-]  37.2